Calculated reactions, lowest barriers found (gas phase, electronic energies; reactants and products apart; closed-shell steps only; machine-learned potential)

reaction, barrier, reaction energy (kcal/mol)
COCC#N.F>>COCC(=N)F  46.9 ± 0.4  -5.5 ± 0.4
COCC#N.F>>CF.N#CCO  69.5 ± 0.5  4.4 ± 0.4
COCC#N.F>>CO.N#CCF  72.2 ± 0.4  7.6 ± 0.4
COCCC#N.CS>>COCCC(=N)SC  50.7 ± 0.6  -9.0 ± 0.6
COCCC#N.CS>>COCC=C=N.CS  74.5 ± 0.6  26.8 ± 0.6
COCCC#N.CS>>C/N=C(\S)CCOC  86.7 ± 0.6  -5.2 ± 0.6
Br.CC(=O)CCC#N>>CC(O)(Br)CCC#N  24.4 ± 0.6  -10.0 ± 0.6
Br.CC(=O)CCC#N>>CC(=O)CCC(=N)Br  28.0 ± 0.6  -6.5 ± 0.6
Br.CC(=O)CCC#N>>CC(=O)Br.CCC#N  54.7 ± 0.6  -1.7 ± 0.6
Br.CC(=O)CCC#N>>CC(=O)CC/C=N\Br  75.5 ± 0.6  17.9 ± 0.6
C=C/C=C/OC.N#CCB(O)O>>CO/C=C/C(C)N=C=CB(O)O  38.7 ± 0.8  5.0 ± 0.8
C=C/C=C/OC.N#CCB(O)O>>C=CC(COC)N=C=CB(O)O  52.6 ± 0.8  9.2 ± 0.8
C=C/C=C/OC.N#CCB(O)O>>C=C=CC(/N=C/CB(O)O)OC  59.6 ± 0.9  16.4 ± 0.8
C=C/C=C/OC.N#CCB(O)O>>CO/C=C/CCOB(O)CC#N  61.5 ± 0.8  -7.2 ± 0.8
C=C/C=C/OC.N#CCB(O)O>>C=C/C=C/CC#N.COB(O)O  67.7 ± 0.8  -29.1 ± 0.8
Br.N#CCCN>>N=C(Br)CCN  31.5 ± 0.4  -5.8 ± 0.5
COO.N#CCC#N>>COOC(=N)CC#N  46.9 ± 0.6  -16.5 ± 0.6
COO.N#CCC#N>>CO.N#CC(O)C#N  53.0 ± 2.1  -49.0 ± 0.6